Calculated reactions, lowest barriers found (electronic energies, gas phase; products apart)

reaction, barrier, reaction energy (kcal/mol)
CN=C=[NH+][B-](F)(F)F -> C/N=C(\F)NB(F)F | 27.7 ± 0.6 | 5.3 ± 0.6
CN=C=[NH+][B-](F)(F)F -> CN=C=NB(F)F.F | 36.1 ± 0.6 | 23.7 ± 0.6
CN=C=[NH+][B-](F)(F)F -> C[NH+](C#N)[B-](F)(F)F | 78.3 ± 0.6 | 0.1 ± 0.6
CN=C=[NH+][B-](F)(F)F -> C=NC#[N+][B-](F)(F)F.[H][H] | 86.0 ± 0.6 | 38.4 ± 0.6
BrC1=C=COCO1 -> C#CC(=O)Br.C=O | 14.4 ± 0.5 | -14.2 ± 0.5
BrC1=C=COCO1 -> C=O.O=CC#CBr | 33.1 ± 0.5 | -1.0 ± 0.5
BrC1=C=COCO1 -> BrC1C#COCO1 | 62.7 ± 2.1 | 26.3 ± 0.5
CC(O)=C=C1S[SiH2]N=C1C -> CC(=O)C#C/C(C)=N\[SiH2]S | 42.8 ± 0.7 | 13.4 ± 0.7
CC(O)=C=C1S[SiH2]N=C1C -> CC(=O)C1=C2S[SiH2]NC21C | 52.8 ± 0.7 | 24.6 ± 0.7
CC(O)=C=C1S[SiH2]N=C1C -> C=C=N[SiH2]SC#CC(C)O | 72.1 ± 0.7 | 34.5 ± 0.7
CC(O)=C=C1S[SiH2]N=C1C -> C=C(O)C#CS[SiH2]/N=C/C | 80.6 ± 0.7 | 28.3 ± 0.7
CC(O)=C=C1S[SiH2]N=C1C -> C=C=C=C1S[SiH2]N=C1C.O | 80.9 ± 0.8 | 23.1 ± 0.7
CC(O)=C=C1S[SiH2]N=C1C -> C.CC1=N[SiH2]SC1=C=C=O | 92.6 ± 0.7 | 12.9 ± 0.7